Calculated reaction path (electronic energies, gas phase; from a machine-learned potential, ±0.6 kcal/mol)

C1=CC2COC(=N2)S1 → O=C1SC=CC2CN12 ([1,3] shift of a group)

Start (Å)
C 1.36 -0.22 -1.14
C 0.90 -0.81 -0.02
C -0.02 -0.09 1.00
C -1.45 -0.08 0.49
O -1.30 0.81 -0.65
C -0.14 1.50 -0.37
N 0.43 1.29 0.77
S 1.02 1.46 -1.70
H 1.93 -0.78 -1.87
H 1.16 -1.84 0.15
H 0.12 -0.45 2.01
H -2.14 0.35 1.21
H -1.81 -1.03 0.11

Saddle point (Å), 32.7 kcal/mol above the start
C 1.38 -0.32 -1.12
C 0.86 -0.89 -0.02
C -0.01 -0.13 0.96
C -1.47 -0.26 0.79
O -1.46 1.08 -0.91
C -0.33 1.41 -0.57
N 0.21 1.30 0.65
S 1.08 1.33 -1.71
H 1.98 -0.90 -1.80
H 1.07 -1.93 0.18
H 0.28 -0.30 2.00
H -2.10 0.26 1.50
H -1.93 -0.91 0.07

Product (Å), -32.6 kcal/mol from the start
C 1.35 -0.50 -1.13
C 0.96 -1.00 0.04
C 0.14 -0.22 1.00
C -1.35 -0.17 0.92
O -1.43 2.09 -1.23
C -0.54 1.43 -0.77
N -0.53 0.98 0.54
S 0.90 1.07 -1.78
H 1.97 -1.08 -1.81
H 1.27 -1.99 0.33
H 0.58 -0.11 1.98
H -1.93 -0.04 1.83
H -1.82 -0.71 0.12

Changing bonds at start, saddle and product (Å; atoms numbered as listed): C4–O5 1.45, 2.16, 3.12; C4–N7 2.34, 2.29, 1.46


C/C(Cl)=C1/OC1C=O → C[C@]1(Cl)C(=O)[C@@H]1C=O ([1,3] shift of a group)

Start (Å)
C 1.02 1.78 -0.08
C -0.03 1.12 0.74
Cl -0.42 1.84 2.26
C -0.67 0.03 0.38
O -1.61 -0.84 0.82
C -0.99 -1.08 -0.48
C -0.06 -2.26 -0.55
O 0.29 -2.89 0.41
H 1.96 1.81 0.47
H 0.74 2.81 -0.31
H 1.17 1.24 -1.01
H -1.65 -0.93 -1.33
H 0.29 -2.50 -1.57

Saddle point (Å), 23.8 kcal/mol above the start
C 1.07 1.45 0.22
C -0.20 1.00 0.85
Cl -0.67 1.78 2.31
C -0.96 -0.04 0.42
O -2.01 -0.61 0.90
C -0.90 -0.87 -0.74
C 0.15 -1.88 -0.94
O 1.07 -2.02 -0.17
H 1.90 1.37 0.92
H 1.00 2.49 -0.10
H 1.29 0.83 -0.65
H -1.75 -0.85 -1.40
H 0.07 -2.50 -1.85

Product (Å), -11.4 kcal/mol from the start
C 1.17 0.75 0.84
C -0.30 0.59 0.56
Cl -1.27 2.01 0.95
C -0.98 -0.69 0.73
O -1.37 -1.57 1.43
C -0.83 -0.21 -0.69
C 0.05 -0.92 -1.65
O 1.22 -1.17 -1.47
H 1.30 1.01 1.89
H 1.58 1.55 0.22
H 1.70 -0.17 0.62
H -1.75 0.19 -1.11
H -0.46 -1.24 -2.57

Bond lengths, start to saddle to product (Å; atoms in order): O5–C6 1.47, 2.01, 2.57; C2–C6 2.69, 2.56, 1.57